Calculated reactions (gas phase, no zero-point energy; reactants and products apart; closed-shell steps only; from a machine-learned potential)

C([NH2:1])#[C:2]C1CC1.CC1(C)[CH:3]=[C:4]1Br → CC1(C)[C@H:3]([C:2](=C=[NH:1])C2CC2)[C@H:4]1Br (addition): broken N1–H5; formed C2–C3, H5–C4; ΔE -265 ± 4 kJ/mol, Ea = 61 ± 4 kJ/mol

C([NH2:1])#[C:2]C1CC1.CC1(C)[CH:3]=[C:4]1Br → CC1(C)[CH2:3][C:4]1(Br)[C:2](=C=[NH:1])C1CC1 (addition): broken N1–H5; formed C2–C4, H5–C3; ΔE -268 ± 4 kJ/mol, Ea = 62 ± 4 kJ/mol

CC1(C)[CH:3]=[C:4]1Br.N[C:1]#C[CH:2]1CC1 → CC1(C)[C@H:3]([C:1](N)=C=[C:2]2CC2)[C@H:4]1Br (addition): broken C2–H5; formed C1–C3, H5–C4; ΔE -193 ± 4 kJ/mol, Ea = 94 ± 4 kJ/mol

CC/C(=C(\C)[NH2:3])[S:1][NH2:2] → CCC(C(C)=[NH:3])=[S:1].[NH3:2] (loss of ammonia): broken S1–N2, N3–H4; formed N2–H4; ΔE 21 ± 2 kJ/mol, Ea = 128 ± 2 kJ/mol

CC/C(=C(/N)[CH3:3])[S:1][NH2:2] → CCC(C(N)=[CH2:3])=[S:1].[NH3:2] (loss of ammonia): broken S1–N2, C3–H4; formed N2–H4; ΔE 25 ± 2 kJ/mol, Ea = 240 ± 2 kJ/mol

NS/C(=C(\N)[CH3:3])[CH2:2][CH3:1] → NSC(C(N)=[CH2:3])=[CH2:2].[CH4:1] (loss of methane): broken C1–C2, C3–H4; formed C1–H4; ΔE 88 ± 2 kJ/mol, Ea = 343 ± 9 kJ/mol

CC/[C:1]([S:2][NH2:3])=[C:4](\[CH3:5])[NH2:6] → CC[C:1](=[C:4]=[NH:6])[CH3:5].[S-:2][NH3+:3] (fragmentation): broken C1–S2, C4–C5, N6–H7; formed C1–C5, N3–H7; ΔE 203 ± 2 kJ/mol, Ea = 411 ± 3 kJ/mol

CC/C(SN)=[C:1](\[CH3:2])[NH2:3] → CCC(SN)=[C:1]=[NH:3].[CH4:2] (loss of methane): broken C1–C2, N3–H4; formed C2–H4; ΔE 120 ± 2 kJ/mol, Ea = 446 ± 9 kJ/mol

N#CC(CC[C:2]#[CH:3])=[NH2+:1] → N#CC1=[NH+:1][C:2](=[CH2:3])CC1 (rearrangement): broken N1–H4; formed N1–C2, C3–H4; ΔE -136 ± 2 kJ/mol, Ea = 134 ± 2 kJ/mol

N#CC([CH2:1][CH2:3]C#[CH:4])=[NH2+:2] → N#CC(=[CH2:1])[NH2+:2][CH:4]=C=[CH2:3] ([3,3] sigmatropic shift): broken C1–C3; formed N2–C4; ΔE 53 ± 2 kJ/mol, Ea = 161 ± 2 kJ/mol

N#CC(=[NH2+])[CH2:1]C[C:2]#[CH:3] → N#CC(=[NH2+])[CH:1]1C[C:2]1=[CH2:3] (rearrangement): broken C1–H4; formed C1–C2, C3–H4; ΔE 5 ± 2 kJ/mol, Ea = 220 ± 2 kJ/mol

C#CCC[C:1](=[NH2+])[C:2]#[N:3] → C#CCC[C:1](=[NH2+])[N+:3]#[C-:2] ([1,2] shift of a group): broken C1–C2; formed C1–N3; ΔE 62 ± 2 kJ/mol, Ea = 228 ± 2 kJ/mol

N#C[C:1](C[CH2:3]C#[CH:4])=[NH2+:2] → N#C[C:1]1([NH3+:2])C[CH:3]=C=[CH:4]1 (rearrangement): broken C3–H5; formed C1–C4, N2–H5; ΔE 164 ± 9 kJ/mol, Ea = 306 ± 2 kJ/mol

C#CCCC(C#[N:2])=[NH2+:1] → C#CCCC(C#[NH+:2])=[NH:1] ([1,4] hydrogen shift): broken N1–H3; formed N2–H3; ΔE 91 ± 2 kJ/mol, Ea = 314 ± 2 kJ/mol

C(C[C:1](C1CO1)=[NH2+:2])C[OH:3] → C1C[C@:1]([C@H]2CO2)([NH3+:2])[O:3]C1 (rearrangement): broken O3–H4; formed C1–O3, N2–H4; ΔE 20 ± 3 kJ/mol, Ea = 153 ± 3 kJ/mol

[NH2+]=C(CCCO)[CH:1]1[CH2:2][O:3]1 → [NH2+]=C(CCCO)[C:1]([CH3:2])=[O:3] (rearrangement): broken C1–H4, C2–O3; formed C2–H4; ΔE -85 ± 3 kJ/mol, Ea = 311 ± 9 kJ/mol

CC[C:1]1(C)C=C(OC)[CH2:2]1 → CC/[C:1](C)=C\C(OC)=[CH2:2] (ring opening): broken C1–C2; ΔE -29 ± 2 kJ/mol, Ea = 161 ± 2 kJ/mol

CC[C:1]1(C)C=C(OC)[CH2:2]1 → CC/[C:1](C)=C/C(OC)=[CH2:2] (ring opening): broken C1–C2; ΔE -27 ± 2 kJ/mol, Ea = 168 ± 2 kJ/mol

CO[C:4]1=C[C:3](C)([CH2:2][CH3:1])C1 → CO[CH:4]1C=[C:3](C)C1.[CH2:1]=[CH2:2] (loss of ethylene): broken C1–H5, C2–C3; formed C4–H5; ΔE 134 ± 2 kJ/mol, Ea = 285 ± 2 kJ/mol

CC1=[N:1][C@@H:2]([CH3:3])C[C@@H]1CN → CC(C(CN)C[CH:2]=[CH2:3])=[NH:1] (rearrangement): broken N1–C2, C3–H4; formed N1–H4; ΔE 77 ± 3 kJ/mol, Ea = 304 ± 3 kJ/mol

CC1=[N:1][C@@H:2](C)C[C@@H]1CN → CC1=[NH+:1][C-:2](C)CC1CN ([1,2] hydrogen shift): broken C2–H3; formed N1–H3; ΔE 167 ± 3 kJ/mol, Ea = 325 ± 3 kJ/mol

CC1=N[C@@H:1]([CH3:2])C[C@@H:3]1CN → CC1=[C:3](CN)C[CH:1]=N1.[CH4:2] (loss of methane): broken C1–C2, C3–H4; formed C2–H4; ΔE 82 ± 3 kJ/mol, Ea = 329 ± 3 kJ/mol

CC1=N[C@@H](C)C[C@@H:1]1[CH2:2][NH2:3] → CC1=NC(C)C[CH2:1]1.[CH2:2]=[NH:3] (fragmentation): broken C1–C2, N3–H4; formed C1–H4; ΔE 92 ± 3 kJ/mol, Ea = 424 ± 3 kJ/mol

CC1=N[C@@H](C)[CH2:1][C@@H:2]1[CH2:3]N → CC(=N/C(C)[CH3:1])/[CH:2]=[CH:3]/N (rearrangement): broken C1–C2, C3–H4; formed C1–H4; ΔE 51 ± 3 kJ/mol, Ea = 470 ± 3 kJ/mol